Computed reactant, transition state and product (electronic energies, gas phase; from a machine-learned potential, ±0.03 eV)

CC1(CO)CCC(=N)CO1 → CC(=N)CCC(C)(O)C=O

23
reactant, positions in Å
C 1.538 1.340 -0.716
C 0.465 0.681 0.127
C 0.403 1.284 1.525
O 1.635 1.182 2.202
C -0.909 0.758 -0.553
C -1.112 -0.428 -1.492
C -1.076 -1.695 -0.688
N -1.797 -2.697 -0.992
C -0.147 -1.613 0.504
O 0.899 -0.691 0.267
H 1.348 2.410 -0.794
H 2.514 1.195 -0.262
H 1.551 0.909 -1.716
H 0.155 2.343 1.458
H -0.395 0.791 2.093
H 1.936 0.279 2.072
H -1.703 0.762 0.198
H -0.982 1.699 -1.097
H -2.053 -0.374 -2.036
H -0.304 -0.459 -2.225
H -1.631 -3.468 -0.343
H 0.320 -2.577 0.694
H -0.728 -1.338 1.393

23
transition state, 3.89 eV above the reactant
C 1.693 1.656 -0.743
C 0.656 0.675 -0.168
C 0.555 0.919 1.344
O 1.665 0.515 2.000
C -0.737 0.867 -0.819
C -1.312 -0.455 -1.311
C -1.156 -1.605 -0.347
N -1.444 -2.785 -0.739
C -0.713 -1.355 1.047
O 1.096 -0.607 -0.241
H 1.338 2.682 -0.656
H 2.642 1.558 -0.220
H 1.843 1.421 -1.794
H 0.179 1.862 1.744
H -0.281 0.036 1.442
H 1.984 -0.216 1.425
H -1.416 1.330 -0.096
H -0.671 1.558 -1.659
H -2.370 -0.341 -1.549
H -0.813 -0.767 -2.227
H -1.303 -3.471 0.002
H 0.006 -2.061 1.437
H -1.516 -1.121 1.746

23
product, -0.16 eV relative to the reactant
C 1.746 1.955 -0.977
C 1.044 0.691 -0.496
C 1.226 0.648 1.015
O 1.775 -0.231 1.628
C -0.467 0.790 -0.813
C -1.175 -0.566 -0.921
C -0.988 -1.430 0.298
N -0.046 -2.289 0.275
C -1.887 -1.169 1.470
O 1.658 -0.393 -1.134
H 1.284 2.845 -0.552
H 2.799 1.930 -0.701
H 1.670 2.003 -2.062
H 0.809 1.532 1.539
H -1.805 -0.128 1.786
H 1.362 -1.211 -0.700
H -0.951 1.424 -0.064
H -0.578 1.303 -1.770
H -2.239 -0.388 -1.091
H -0.775 -1.102 -1.778
H 0.032 -2.779 1.164
H -1.638 -1.809 2.313
H -2.928 -1.335 1.190

Bond lengths, start to saddle to product (Å; atoms in order): C3-H15 1.10, 1.22, 3.22; O4-H16 0.96, 0.98, 2.56; C9-O10 1.41, 2.34, 4.47; C9-H15 2.89, 1.51, 1.09; O10-H16 2.30, 1.93, 0.97